Calculated relative energies of isomers, kcal/mol (gas phase, no zero-point energy; best shapes found; ±0.6 kcal/mol)

| isomer | energy |
|---|---|
| CC[C@]1(C)OCC[C@H]1C | 0 |
| C=C[C@@H](C)[C@@](C)(O)CC | 9 |
| C/C=C(\C)C(C)CCO | 13 |
| C=C(CC)C(C)CCO | 14 |
| C/C=C(/C)OCCCC | 17 |

---

| isomer | energy |
|---|---|
| CC(C)CC(C)C#N | 0 |
| C[C@H]1CC(=N)[C@H](C)C1 | 2 |
| CC1CC(C)(C)C1=N | 19 |
| CC(=C=N)CC(C)C | 27 |
| CC(C)[C@H]1C(=N)[C@@H]1C | 38 |

---

| isomer | energy |
|---|---|
| CNN(C=O)C(N)CN | 0 |
| CNO/C=N/C(N)CN | 29 |
| CNO/C=N/C([NH3+])[CH-]N | 97 |

---

| isomer | energy |
|---|---|
| C[SiH](C)C/N=C\CN | 0 |
| C[Si]1(C)CN1CCN | 3 |
| C[SiH](C)CNC1CN1 | 15 |
| C[SiH](C)CN[C]CN | 31 |

---

| isomer | energy |
|---|---|
| CCP1CCN=C1OC | 0 |
| C/C=N\C(OC)=P/CC | 26 |
| C/C=N\C(OC)=P\CC | 29 |

---

| isomer | energy |
|---|---|
| CC1(O)CCNO1 | 0 |
| CC(=O)CCNO | 5 |
| C=C(O)CCNO | 18 |
| C/C(O)=C\CNO | 18 |

---

| isomer | energy |
|---|---|
| CC1=C(S)CNCC1 | 0 |
| C=NCC1SC1(C)C | 14 |
| C=NCC/C(C)=C\S | 18 |
| C=NCC(S)C(=C)C | 20 |
| C=C(C)C1CN(C)S1 | 33 |

---

| isomer | energy |
|---|---|
| FCC1CBSC1 | 0 |
| FC1CC[S+]2[BH2-]C12 | 25 |
| BS[C@H]1C[C@@H]1CF | 37 |
| FCC1C[S+]2[BH2-]C12 | 40 |

---

| isomer | energy |
|---|---|
| OCC[C@H]1CC=N[C@H]1CO | 0 |
| N=CC/C(=C\CO)CCO | 17 |
| N=CC[C@H](CCO)[C@@H]1CO1 | 28 |

---

| isomer | energy |
|---|---|
| C=CC1=NCC1(C)Cl | 0 |
| C=C/C(N=C)=C(\C)Cl | 2 |
| C=N/C(=C/C)C(=C)Cl | 3 |
| C=C/C(=N/C)C(=C)Cl | 3 |
| C=C/C(=N\C)C(=C)Cl | 5 |
| C=NC1=CCC1(C)Cl | 6 |
| [CH]/N=C(\C=C)C(C)Cl | 25 |